Calculated reactions, lowest barriers found (gas phase, no zero-point energy; reactants and products apart; machine-learned potential, ±2 kJ/mol)

reaction, barrier, reaction energy (kJ/mol)
C/C=C(/C=O)NNC -> C=C/C(=C/[O-])N[NH2+]C | 167 | 143
C/C=C(/C=O)NNC -> C=N.CCC(=N)C=O | 190 | -10
C/C=C(/C=O)NNC -> CN/N=C1/[C@H](O)[C@@H]1C | 192 | 118
CCOC1CS1.ClC1=NNCO1 -> CCOC(C[S-])[NH+]1COC(Cl)=N1 | 149 | 82